Isomers by computed energy, kcal/mol (gas phase, electronic energies; best shapes found; from a machine-learned potential)

| isomer | energy |
|---|---|
| CC[O-] | 0.0 |
| [CH2-]CO | 21.0 ± 0.2 |
| C[CH-]O | 34.9 ± 2.0 |
| [CH2-]OC | 45.9 ± 0.2 |

---

| isomer | energy |
|---|---|
| CC(=N)CC(=O)NC=O | 0.0 |
| C/C(N)=C\C(=O)NC=O | 0.3 ± 0.6 |
| C/C(N)=C\C(=O)/N=C/O | 6.9 ± 0.6 |
| CC(=N)C/C(O)=N/C=O | 7.8 ± 0.6 |
| C/C(N)=C\C(O)=N/C=O | 9.6 ± 0.6 |

---

| isomer | energy |
|---|---|
| C=C1N[C@@H](C(=S)[C@@H](C)N)[C@H]1O | 0.0 |
| C#C[C@H](O)[C@@H](N)C(=S)[C@@H](C)N | 11.7 ± 0.8 |
| C#C[C@H](O)[C@H]1N[C@]1(S)[C@@H](C)N | 25.8 ± 0.8 |

---

| isomer | energy |
|---|---|
| S=C1CC2(CC2)O1 | 0.0 |
| OC1(C=C=S)CC1 | 6.4 ± 0.5 |
| SC1=CC2(CC2)O1 | 21.9 ± 0.5 |

---

| isomer | energy |
|---|---|
| C=CC1(C)OCCO1 | 0.0 |
| C/C=C(/C)OCC=O | 5.5 ± 0.3 |
| C=COC(C)(O)C=C | 6.4 ± 0.3 |
| C=CC(=C)OCCO | 10.2 ± 0.3 |
| C[C@]12C[C@H]1OCCO2 | 16.4 ± 0.3 |
| C=C=C(C)OCCO | 27.8 ± 0.3 |

---

| isomer | energy |
|---|---|
| C/N=C(/C)CCC#N | 0.0 |
| C=C/N=C(\C)CN=C | 24.5 ± 0.6 |
| C=C/N=C(/C)CN=C | 26.3 ± 0.6 |
| C=C=NC(C)(C)N=C | 27.1 ± 0.6 |
| C=C=NC(=C)CNC | 37.0 ± 0.6 |
| C#C/N=C(\C)CNC | 42.9 ± 0.6 |
| C=C=NC1(C)CN1C | 44.0 ± 0.6 |